Lowest calculated barriers found (electronic energies, gas phase; relative to separate molecules; products apart, ions in contact; closed-shell steps only)

# O=C(Br)[C@H](F)[C@H]1N=CC[C@@H]1F
  F/C=C(\Br)O[C@H]1C[C@H](F)C=N1   barrier 216 ± 3 kJ/mol, ΔE 131 ± 3 kJ/mol
  O[C@]1(Br)[C@H](F)[C@@H]2[C@@H](F)C=CN21   barrier 229 ± 3 kJ/mol, ΔE 110 ± 3 kJ/mol
  Br.O=C=C(F)[C@H]1N=CC[C@@H]1F   barrier 249 ± 4 kJ/mol, ΔE 172 ± 3 kJ/mol
  F.O=C(Br)[C@H](F)[C@@H]1C=CC=N1   barrier 257 ± 3 kJ/mol, ΔE 46 ± 3 kJ/mol
  F.O=C(Br)/C=C1/N=CCC1F   barrier 284 ± 3 kJ/mol, ΔE 27 ± 3 kJ/mol
  FC1=CN=CC1.O/C(Br)=C/F   barrier 305 ± 3 kJ/mol, ΔE 210 ± 3 kJ/mol
  O/C(Br)=C(/F)[C@H]1N=CC[C@@H]1F   barrier 347 ± 3 kJ/mol, ΔE 84 ± 3 kJ/mol

# C/C=C1/CCN1.O=C=C1OCP1
  C[C@H](C1=NCC1)[C@@]1(C=O)OCP1   barrier 145 ± 9 kJ/mol, ΔE -174 ± 4 kJ/mol

# C=C1CC=C(F)C1
  FC1=C[C@H]2C[C@H]2C1   barrier 299 ± 9 kJ/mol, ΔE 28 ± 2 kJ/mol
  C=C1C[C@H]2[C@@H](F)[C@@H]12   barrier 324 ± 9 kJ/mol, ΔE 132 ± 2 kJ/mol
  C[C@]12C=C(F)[C@H]1C2   barrier 438 ± 2 kJ/mol, ΔE 165 ± 2 kJ/mol
  C=C1C=C=CC1.F   barrier 458 ± 2 kJ/mol, ΔE 297 ± 2 kJ/mol

# C1CSCO1
  C1CS1.C=O   barrier 306 ± 2 kJ/mol, ΔE 110 ± 2 kJ/mol
  C=COCS   barrier 314 ± 8 kJ/mol, ΔE 63 ± 1 kJ/mol
  C=S.CC=O   barrier 327 ± 1 kJ/mol, ΔE 97 ± 2 kJ/mol
  C=CSCO   barrier 327 ± 1 kJ/mol, ΔE 38 ± 1 kJ/mol
  C=C.O=CS   barrier 339 ± 2 kJ/mol, ΔE 75 ± 2 kJ/mol
  C1CO1.C=S   barrier 350 ± 2 kJ/mol, ΔE 208 ± 1 kJ/mol

# C=C=C(Br)C(C)N
  CC#CBr.CC=N   barrier 228 ± 2 kJ/mol, ΔE 106 ± 2 kJ/mol
  C#C/C(Br)=C\C.N   barrier 232 ± 2 kJ/mol, ΔE 67 ± 2 kJ/mol
  C=C[C@]1(Br)N[C@@H]1C   barrier 234 ± 9 kJ/mol, ΔE -9 ± 2 kJ/mol
  Br.C=C=C=C(C)N   barrier 250 ± 9 kJ/mol, ΔE 85 ± 2 kJ/mol
  C=CN.CC#CBr   barrier 268 ± 2 kJ/mol, ΔE 119 ± 2 kJ/mol
  C=C=CBr.CC=N   barrier 289 ± 2 kJ/mol, ΔE 94 ± 2 kJ/mol

# C[BH2-]OC(=[NH2+])CCO
  BOC(=N)CCO.C   barrier 139 ± 2 kJ/mol, ΔE 34 ± 2 kJ/mol
  BOC(C)(N)CCO   barrier 179 ± 2 kJ/mol, ΔE -28 ± 2 kJ/mol
  BO[C@]1(N)C[C@H]1O.C   barrier 343 ± 2 kJ/mol, ΔE 104 ± 2 kJ/mol
  C[BH2-]O/C([NH3+])=C\CO   barrier 368 ± 2 kJ/mol, ΔE 164 ± 2 kJ/mol

# CCOCC1=CBOC=C1
  C=C1C=COBC1.CC=O   barrier 226 ± 3 kJ/mol, ΔE 74 ± 3 kJ/mol
  C=C.OCC1=CBOC=C1   barrier 303 ± 3 kJ/mol, ΔE 80 ± 3 kJ/mol
  C[C@H]1OCC2=CCOB[C@H]21   barrier 335 ± 3 kJ/mol, ΔE 4 ± 3 kJ/mol
  C[C@H]1OCC2=CCOB[C@@H]21   barrier 350 ± 3 kJ/mol, ΔE 0 ± 3 kJ/mol
  CCOCC1=CCOB=C1   barrier 362 ± 3 kJ/mol, ΔE 249 ± 3 kJ/mol
  CC.O=CC1=CBOC=C1   barrier 364 ± 3 kJ/mol, ΔE 11 ± 3 kJ/mol
  B1CC2=CC(CCOC2)O1   barrier 369 ± 3 kJ/mol, ΔE 124 ± 3 kJ/mol
  CCO/C=C1/[C@@H]2BOC[C@H]12   barrier 515 ± 3 kJ/mol, ΔE 145 ± 3 kJ/mol

# C=C[SiH](C)C#N
  C[Si]1(C#N)CC1   barrier 301 ± 9 kJ/mol, ΔE 39 ± 2 kJ/mol
  N#C[SiH]1CCC1   barrier 350 ± 9 kJ/mol, ΔE 20 ± 2 kJ/mol
  C=C[Si]1(C)C=N1   barrier 371 ± 9 kJ/mol, ΔE 131 ± 2 kJ/mol
  C#C.C[SiH2]C#N   barrier 412 ± 2 kJ/mol, ΔE 194 ± 2 kJ/mol
  C[SiH]1C=CC1=N   barrier 454 ± 2 kJ/mol, ΔE 107 ± 2 kJ/mol

# CCOCN=C=C(C)N
  C=N/C=C(/C)N.CC=O   barrier 157 ± 3 kJ/mol, ΔE -53 ± 3 kJ/mol
  CCO/C=N/[C-]=C(/C)[NH3+]   barrier 253 ± 3 kJ/mol, ΔE 167 ± 3 kJ/mol
  C.CCO/C=N/C#CN   barrier 362 ± 9 kJ/mol, ΔE 73 ± 3 kJ/mol

# C#C/C([SiH2]CO)=C(/Cl)CNC
  C=C=C([SiH2]CO)/C(Cl)=C/NC   barrier 204 ± 3 kJ/mol, ΔE -42 ± 3 kJ/mol
  C#C/C(=C\C=[NH+]\C)[SiH2]CO.[Cl-]   barrier 242 ± 3 kJ/mol, ΔE -10 ± 3 kJ/mol
  C=C=C1[SiH2]COC1(Cl)CNC   barrier 266 ± 3 kJ/mol, ΔE -60 ± 3 kJ/mol

# C=CB([SiH3])/C(C)=C/C
  C=C[C@]1(C)B([SiH3])[C@@H]1C   barrier 239 ± 2 kJ/mol, ΔE 96 ± 2 kJ/mol
  C/C=C1\CCCB1[SiH3]   barrier 344 ± 2 kJ/mol, ΔE -63 ± 2 kJ/mol

# CN[C@H](CBr)[C@@](N)(O)NOC
  CNC(CBr)C(=O)NOC.N   barrier 158 ± 3 kJ/mol, ΔE 1 ± 3 kJ/mol
  CNC(CBr)/C(N)=N/OC.O   barrier 203 ± 3 kJ/mol, ΔE -11 ± 3 kJ/mol
  CNC(CBr)C(=N)NOC.O   barrier 206 ± 3 kJ/mol, ΔE 44 ± 3 kJ/mol
  CNC(CBr)/C(N)=N\OC.O   barrier 214 ± 3 kJ/mol, ΔE 10 ± 3 kJ/mol
  Br.C=C(NC)C(N)(O)NOC   barrier 252 ± 3 kJ/mol, ΔE 69 ± 3 kJ/mol